Isomers by computed energy, eV (gas phase, electronic energies; best shapes found; ±0.03 eV)

CC1(C(F)F)CCCS1  0.00
C[C@H]1C[C@@](C)(F)[C@H](F)S1  0.09
C[C@@]1(F)CCCS[C@H]1F  0.09
CCCC(C)(F)C(F)=S  0.74
C=CC[C@@](C)(F)[C@H](F)S  1.02
CC(F)(C=S)CCCF  1.05

---

CNC(C)C/C(C)=C/N  0.00
C/N=C\CC(C)(C)CN  0.02
CN[C@H]1C[C@](C)(CN)C1  0.35

---

C=CC1BPCC1  0.00
BP1CCC1C=C  0.84
B=PCC/C=C/C  1.34

---

CB(NC(C)=O)C(F)C#N  0.00
CB(/N=C(\C)O)C(F)C#N  0.62
C=C(O)NB(C)C(F)C#N  0.85

---

C/C(O)=C(\Br)C=O  0.00
CC(=O)/C(O)=C\Br  0.29
C/C(O)=C1/OC1Br  1.94

---

CNN1CC(=O)C(C)C1  0.00
CNN1CC(C)=C(O)C1  0.42
CNN1C=C(O)C(C)C1  0.43